Lowest calculated barriers found (gas phase, no zero-point energy; products apart; from a machine-learned potential)

From C=C=CC(O)SN=O

| product | barrier (eV) | reaction energy (eV) | kind |
|---|---|---|---|
| C=C=CC=O.ON=S | 1.05 ± 0.02 | 0.63 ± 0.02 |  |
| C=C=CC(O)=S.N=O | 1.48 ± 0.03 | 0.50 ± 0.09 |  |
| C=C(/C=C/O)ON=S | 1.58 ± 0.03 | -0.30 ± 0.02 | [3,3] sigmatropic shift |
| C=C=CC=O.O=NS | 1.80 ± 0.03 | 0.48 ± 0.02 |  |
| C#CC.O=CSN=O | 1.88 ± 0.02 | 0.47 ± 0.02 |  |
| C#CCN=O.OC=S | 2.25 ± 0.02 | 0.82 ± 0.02 |  |
| C=C=CC(S)ON=O | 2.42 ± 0.03 | 0.50 ± 0.02 |  |